Calculated reactions, lowest barriers found (gas phase, no zero-point energy; reactants and products apart; closed-shell steps only; from a machine-learned potential)

{"reactant": "N#CCC(N)=S.N[C@H](O)[C@H](O)F", "reactions_kj_mol": [{"product": "N#CC[C@]([NH3+])([S-])O[C@@H](N)[C@H](O)F", "barrier": 194, "reaction_energy": 59, "error": 4, "type": "addition"}]}

{"reactant": "CCN1C(=S)[C@](C)(N)C[C@H]1C", "reactions_kj_mol": [{"product": "CCN1[C@H](C)C[C@@]2(C)N[C@@]12S", "barrier": 255, "reaction_energy": 151, "error": 3}, {"product": "CCN1/C(=C(\\C)N)SCC1C", "barrier": 337, "reaction_energy": 91, "error": 9, "type": "[1,3] shift of a group"}, {"product": "C=C.C[C@@H]1C[C@@](C)(N)C(=S)N1", "barrier": 388, "reaction_energy": 108, "error": 3, "type": "loss of ethylene"}, {"product": "CCN(C=S)C(C)CC(C)=N", "barrier": 419, "reaction_energy": 82, "error": 3}]}